Reactions found by calculation (gas phase, electronic energies; products apart; from a machine-learned potential)

reactant: COC(C(=C(C)[CH3:2])C(C)N)=[S:1]
product: CO/C(=C(/C(C)=[CH2:2])C(C)N)[SH:1]
bonds: broken C2–H3; formed S1–H3
barrier: 1.69 ± 0.03 eV
reaction energy: +0.76 ± 0.03 eV

reactant: CC(N)C([C:3](=S)[O:2][CH3:1])=[C:4](C)C
product: CC(N)C(=[C:3]=S)[CH:4](C)C.[CH2:1]=[O:2]
bonds: broken C1–H5, O2–C3; formed C4–H5
barrier: 2.81 ± 0.03 eV
reaction energy: +1.18 ± 0.03 eV

reactant: C/C(=N/[C@@:2]1(C)C[C@@H:3]1N)[NH2:1]
product: CC(/N=[C:2](\C)C[CH2:3]N)=[NH:1]
bonds: broken N1–H4, C2–C3; formed C3–H4
barrier: 1.82 ± 0.03 eV
reaction energy: -0.33 ± 0.03 eV

reactant: C/C(=N/[C@@:2]1([CH3:3])C[C@@H]1N)[NH2:1]
product: CC(/N=[C:2]1\CC1N)=[NH:1].[CH4:3]
bonds: broken N1–H4, C2–C3; formed C3–H4
barrier: 3.42 ± 0.03 eV
reaction energy: +1.57 ± 0.03 eV

reactant: C/C(N)=N/[C@@]1(C)[CH2:1][C@@H:2]1[NH2:3]
product: C/C(N)=N/C(C)([CH3:1])[CH:2]=[NH:3]
bonds: broken C1–C2, N3–H4; formed C1–H4
barrier: 3.68 ± 0.03 eV
reaction energy: -0.52 ± 0.03 eV

reactant: C#C[C:1]1([Cl:2])CCC[CH2:3]1
product: C#C[C:1]1=[CH:3]CCC1.[ClH:2]
bonds: broken C1–Cl2, C3–H4; formed Cl2–H4
barrier: 2.10 ± 0.03 eV
reaction energy: +0.55 ± 0.02 eV

reactant: C(#[CH:1])[C:2]1([Cl:3])CCCC1
product: C(=[CH:1][Cl:3])=[C:2]1CCCC1
bonds: broken C2–Cl3; formed C1–Cl3
barrier: 2.50 ± 0.03 eV
reaction energy: -0.03 ± 0.02 eV

reactant: C#C[C:1]1([Cl:2])CCC[CH2:3]1
product: C#C[C@@H:1]1CCC[C@@H:3]1[Cl:2]
bonds: broken C1–Cl2, C3–H4; formed C1–H4, Cl2–C3
barrier: 2.85 ± 0.03 eV
reaction energy: -0.03 ± 0.02 eV

reactant: CC(C)=[C:2]([PH:1]C)[Cl:3]
product: CC(C)=[C:2]=[PH:1](C)[Cl:3]
bonds: broken C2–Cl3; formed P1–Cl3
barrier: 2.34 ± 0.02 eV
reaction energy: +0.80 ± 0.02 eV

reactant: C[PH:1][C:2](Cl)=[C:3](C)C
product: C[P:1]1[CH:2](Cl)[C:3]1(C)C
bonds: broken P1–H4; formed P1–C3, C2–H4
barrier: 2.35 ± 0.09 eV
reaction energy: +0.08 ± 0.02 eV

reactant: CC(C)=[C:2]([PH:1]C)[Cl:3]
product: CC(C)=[C:2]=[P:1]C.[ClH:3]
bonds: broken P1–H4, C2–Cl3; formed Cl3–H4
barrier: 2.41 ± 0.02 eV
reaction energy: +1.06 ± 0.02 eV

reactant: C[PH:1]C(Cl)=[C:2](C)C
product: C/[P:1]=C(/Cl)[CH:2](C)C
bonds: broken P1–H3; formed C2–H3
barrier: 3.15 ± 0.03 eV
reaction energy: +0.12 ± 0.02 eV